Calculated start, saddle point and product (electronic energies, gas phase; ±0.6 kcal/mol)

NC1=NNC(N)CC1 → N=C1CCC(N)NN1 ([1,3] hydrogen shift)

18
reactant, positions in Å
N -2.10 1.42 0.43
C -1.12 0.54 -0.03
N -1.38 -0.71 -0.00
N -0.38 -1.61 -0.40
C 1.00 -1.16 -0.19
N 1.42 -0.96 1.19
C 1.15 0.13 -0.97
C 0.19 1.17 -0.41
H -2.17 2.27 -0.11
H -3.00 0.97 0.52
H -0.56 -2.47 0.08
H 1.64 -1.93 -0.62
H 0.79 -0.34 1.67
H 1.40 -1.84 1.69
H 0.92 -0.07 -2.01
H 2.18 0.49 -0.91
H 0.60 1.65 0.48
H 0.01 1.97 -1.13

18
transition state, 51.7 kcal/mol above the reactant
N -2.05 1.33 0.57
C -1.04 0.74 -0.08
N -1.39 -0.53 -0.18
N -0.46 -1.57 -0.42
C 0.91 -1.13 -0.15
N 1.26 -0.84 1.23
C 1.15 0.11 -1.01
C 0.28 1.27 -0.53
H -2.31 2.27 0.30
H -2.41 -0.04 0.44
H -0.72 -2.33 0.20
H 1.55 -1.94 -0.49
H 0.63 -0.17 1.64
H 1.20 -1.68 1.79
H 0.90 -0.15 -2.04
H 2.21 0.38 -0.97
H 0.74 1.79 0.31
H 0.14 2.01 -1.32

18
product, +8.9 kcal/mol relative to the reactant
N -2.28 1.54 -0.26
C -1.21 0.85 -0.11
N -1.34 -0.44 0.42
N -0.54 -1.46 -0.26
C 0.88 -1.10 -0.15
N 1.42 -0.97 1.20
C 1.07 0.20 -0.93
C 0.20 1.30 -0.32
H -2.04 2.49 -0.53
H -2.31 -0.71 0.36
H -0.68 -2.28 0.31
H 1.43 -1.90 -0.65
H 0.78 -0.42 1.77
H 1.49 -1.88 1.63
H 0.77 0.02 -1.96
H 2.12 0.49 -0.91
H 0.61 1.59 0.65
H 0.20 2.19 -0.95

Bond lengths, start to saddle to product (Å; atoms in order): N1–H10 1.01, 1.42, 2.33; N3–H10 2.39, 1.29, 1.01


SC[C@@H]1[C@@H]2C=NB[C@H]1C2 → B1N[C@H]2SC[C@@H]3[C@H]2C[C@H]13

19
reactant, positions in Å
S 2.77 0.27 -1.51
C 1.07 0.88 -1.31
C 0.55 0.71 0.10
C -0.94 0.96 0.40
B -1.93 0.03 -0.39
N -1.37 -1.21 -0.92
C -0.28 -1.56 -0.35
C 0.35 -0.71 0.73
C -0.76 -0.07 1.59
H 2.48 -1.03 -1.35
H 0.42 0.40 -2.04
H 1.12 1.94 -1.56
H 1.18 1.28 0.79
H -1.27 1.97 0.65
H -3.11 0.21 -0.39
H 0.26 -2.44 -0.70
H 1.20 -1.19 1.21
H -1.59 -0.72 1.87
H -0.37 0.43 2.48

19
transition state, 29.9 kcal/mol above the reactant
S 1.75 -0.58 -1.51
C 1.13 1.08 -1.02
C 0.42 0.95 0.33
C -1.12 0.72 0.41
B -1.52 -0.20 -0.84
N -0.67 -1.28 -1.11
C 0.47 -1.38 -0.27
C 0.56 -0.46 0.95
C -0.83 -0.26 1.58
H 0.55 -0.96 -2.22
H 0.47 1.43 -1.81
H 2.00 1.73 -0.98
H 0.76 1.73 1.02
H -1.74 1.59 0.61
H -2.47 0.01 -1.54
H 0.84 -2.39 -0.11
H 1.41 -0.70 1.58
H -1.47 -1.13 1.69
H -0.73 0.25 2.54

19
product, -36.8 kcal/mol relative to the reactant
S 1.99 -0.52 -1.32
C 1.29 1.13 -0.96
C 0.52 0.98 0.36
C -1.04 0.81 0.36
B -1.47 -0.06 -0.88
N -0.63 -1.14 -1.12
C 0.62 -1.29 -0.40
C 0.58 -0.47 0.90
C -0.83 -0.25 1.49
H -0.74 -1.77 -1.91
H 0.63 1.43 -1.78
H 2.11 1.84 -0.90
H 0.84 1.71 1.10
H -1.64 1.68 0.59
H -2.45 0.09 -1.55
H 0.86 -2.34 -0.23
H 1.40 -0.76 1.55
H -1.50 -1.10 1.53
H -0.75 0.21 2.47

Changing bonds at start, saddle and product (Å; atoms numbered as listed): S1–H10 1.34, 1.44, 3.06; S1–C7 3.74, 1.95, 1.83; N6–H10 3.88, 1.68, 1.01